Easiest reactions found, calculated (gas phase, no zero-point energy; reactants and products apart; closed-shell steps only)

Reactions of BC.O=C(F)CC1CO1
- CBF.O=CCC1CO1: ΔE = -36.0 ± 0.6 kcal/mol; barrier 11.5 ± 0.6 kcal/mol
- CBCOCCC(=O)F: ΔE = -34.1 ± 0.6 kcal/mol; barrier 29.0 ± 0.7 kcal/mol

---

Reactions of C=NNC(=O)CCNC
- C=N/N=C(/O)CCNC: ΔE = 9.3 ± 0.6 kcal/mol; barrier 43.0 ± 0.6 kcal/mol  ([1,3] hydrogen shift)
- C#N.CNCCC(=N)O: ΔE = -3.3 ± 0.6 kcal/mol; barrier 51.5 ± 0.7 kcal/mol  (loss of hydrogen cyanide)
- CNC/C=C1/NNCO1: ΔE = 22.5 ± 0.6 kcal/mol; barrier 74.3 ± 0.7 kcal/mol
- C#N.CNCCC(N)=O: ΔE = -15.5 ± 0.6 kcal/mol; barrier 79.3 ± 0.6 kcal/mol  (loss of hydrogen cyanide)
- C=[N+]=[N-].CNCCC=O: ΔE = 36.8 ± 0.6 kcal/mol; barrier 85.5 ± 0.6 kcal/mol
- C=NN=C=O.CCNC: ΔE = 25.4 ± 0.6 kcal/mol; barrier 87.9 ± 0.6 kcal/mol

---

Reactions of N#CCC(=O)F.[N-]=[N+]=N
- N#CCC1(F)NN=NO1: ΔE = 8.3 ± 0.7 kcal/mol; barrier 22.6 ± 0.7 kcal/mol  ([3+2] cycloaddition)
- [N-]=[N+]=NC(=N)CC(=O)F: ΔE = -13.0 ± 0.6 kcal/mol; barrier 23.6 ± 0.7 kcal/mol  (addition)
- O=C(F)Cc1nn[nH]n1: ΔE = -27.2 ± 0.7 kcal/mol; barrier 32.2 ± 0.6 kcal/mol  ([3+2] cycloaddition)
- N#N.O=C(F)CC1=NN1: ΔE = -9.7 ± 0.6 kcal/mol; barrier 41.7 ± 0.6 kcal/mol

---

Reactions of CN1N=C1N
- C=NC(=N)N: ΔE = -48.0 ± 0.3 kcal/mol; barrier 33.8 ± 2.1 kcal/mol
- CN=C=NN: ΔE = -12.9 ± 0.4 kcal/mol; barrier 39.1 ± 2.0 kcal/mol
- C=N.N#CN: ΔE = -28.4 ± 0.4 kcal/mol; barrier 53.5 ± 2.0 kcal/mol
- CN1NC1=N: ΔE = -1.8 ± 0.3 kcal/mol; barrier 60.0 ± 2.0 kcal/mol
- CNC1=NN1: ΔE = 1.9 ± 0.3 kcal/mol; barrier 60.9 ± 2.0 kcal/mol

---

Reactions of OC#Cc1c[nH]cn1
- [O-]C#Cc1c[nH]c[nH+]1: ΔE = 0.4 ± 0.6 kcal/mol; barrier 38.0 ± 0.6 kcal/mol  ([1,5] hydrogen shift)
- OC#CC1=NCN=C1: ΔE = 14.9 ± 0.6 kcal/mol; barrier 50.5 ± 0.6 kcal/mol  ([1,5] hydrogen shift)
- OC#CC1=NC=NC1: ΔE = 13.8 ± 0.6 kcal/mol; barrier 51.0 ± 0.6 kcal/mol  ([1,5] hydrogen shift)
- O=C=Cc1c[nH]cn1: ΔE = -30.6 ± 0.6 kcal/mol; barrier 58.1 ± 0.6 kcal/mol